Hydrogen shift: 12 computed examples (electronic energies, gas phase; closed-shell steps only; from a machine-learned potential)

(barrier, reaction energy; kcal/mol)
CCC1=NNC=C(Cl)C1>>CCC1=CC(Cl)=C[NH2+][N-]1  44 ± 1  +32 ± 1
CC1CN(O)NP1>>CC1C[NH+](O)N[P-]1  50 ± 1  +45 ± 1
C=C(N)/N=N/C1=NN(C)CN1>>C=C(N)/N=N/C1[N-]N(C)C=[NH+]1  65 ± 1  +22 ± 1
CC(C)C1CC=CN1>>CC(C)C1C=C[CH-][NH2+]1  69 ± 1  +51 ± 1
C=C1CP=C(C#C[O-])C1=[NH2+]>>C=C1C=PC(=C=C=O)C1N  72 ± 2  0 ± 2
CC1CNCOP1F>>C[C-]1C[NH2+]COP1F  72 ± 1  +57 ± 1
COCc1ccc(-c2ccc(N)cc2)s1>>COCc1ccc(C2=CCC(=N)C=C2)s1  81 ± 1  +28 ± 1
Nc1ccc(-c2cccs2)cc1>>N=C1C=CC(c2cccs2)=CC1  81 ± 1  +28 ± 1
Nc1ccc(-c2ccc(O)s2)cc1>>N=C1C=CC(c2ccc(O)s2)=CC1  82 ± 1  +27 ± 1
C[C@H](NN(C)S)[C@H]1CCO1>>C[C@H](NN(C)S)[C@H]1[CH-]C[OH+]1  92 ± 1  +82 ± 1
CC[C@H]1CO[C@@]1(C)CCl>>CC[C-]1C[OH+]C1(C)CCl  93 ± 1  +90 ± 1
S=C1NCN=C1Br>>[S-]C1=NC[NH+]=C1Br  106 ± 1  +29 ± 1